Computed activation energies (gas phase, electronic energies; closed-shell steps only)

CC(=O)OC(C#N)CC(F)(F)F

| product | barrier (kcal/mol) |
|---|---|
| CC(=O)O.N#C/C=C/C(F)(F)F | 49.1 ± 0.8 |
| CC(=O)O.N#C/C=C\C(F)(F)F | 51.5 ± 0.8 |
| CC(=O)OC(C#N)C=C(F)F.F | 75.5 ± 0.8 |
| C=C(O)OC(C#N)CC(F)(F)F | 76.9 ± 0.8 |
| CC(=O)ON=C=CCC(F)(F)F | 78.5 ± 0.8 |
| C=C1OC(=N)C(CC(F)(F)F)O1 | 85.1 ± 0.8 |
| C[C]O.N#CC(=O)CC(F)(F)F | 97.6 ± 0.9 |

CCC(C#N)C(F)F

| product | barrier (kcal/mol) |
|---|---|
| CC/C(C#N)=C\F.F | 67.6 ± 0.6 |
| CC/C(C#N)=C/F.F | 69.2 ± 0.6 |
| C=C.N=C=CC(F)F | 71.4 ± 0.6 |
| CCC1(C(F)F)C=N1 | 87.4 ± 2.1 |
| FC(F)C1[C]NCC1 | 90.3 ± 0.6 |
| CCC(=C=N)C(F)F | 90.9 ± 0.6 |
| CC[C@@H](F)[C@@H](F)C#N | 100.6 ± 0.6 |

N#CCCCc1ccccc1

| product | barrier (kcal/mol) |
|---|---|
| N=C=CCCc1ccccc1 | 93.6 ± 0.8 |

CCCC(C#N)P(C)C

| product | barrier (kcal/mol) |
|---|---|
| C=PC.CCCC=C=N | 61.7 ± 0.6 |
| [C-]#[N+]C(CCC)P(C)C | 66.6 ± 0.6 |
| C=CC.CP(C)C=C=N | 70.4 ± 0.7 |
| C[C@@H]1C[C@H](P(C)C)C1=N | 105.1 ± 0.7 |
| CC[C@@H]1C(=N)[C@H]1P(C)C | 114.3 ± 0.7 |

CC(C#N)Cc1ccccc1

| product | barrier (kcal/mol) |
|---|---|
| N#C[C@@H]1CC2=CCC=C[C@@H]2C1 | 102.7 ± 0.8 |

N#CCC[SiH3]

| product | barrier (kcal/mol) |
|---|---|
| [SiH3]N=C1CC1 | 76.1 ± 0.4 |
| C1=N[SiH2]CC1 | 78.9 ± 0.4 |
| C=C=N.C=[SiH2] | 81.8 ± 0.3 |
| [SiH3]CC1C=N1 | 85.6 ± 2.0 |
| N=C=CC[SiH3] | 91.4 ± 0.4 |
| N#CC1C[SiH2]1.[H][H] | 91.5 ± 0.4 |
| N#CCC=[SiH2].[H][H] | 93.9 ± 0.4 |
| C=C[SiH3].[C-]#[NH+] | 100.7 ± 0.4 |
| N=C1CC1[SiH3] | 108.1 ± 0.3 |

CC(F)C#N

| product | barrier (kcal/mol) |
|---|---|
| C=CC#N.F | 65.6 ± 0.3 |
| CC1N=C1F | 82.5 ± 0.4 |
| CC1(F)C=N1 | 85.8 ± 0.4 |
| C#N.C=CF | 94.1 ± 2.0 |
| C=CF.[C-]#[NH+] | 95.8 ± 0.4 |
| CC=C=NF | 96.5 ± 2.0 |
| N#CCCF | 98.1 ± 0.4 |
| CC1(F)[C]N1 | 98.6 ± 0.3 |
| N=C1CC1F | 114.6 ± 0.3 |
| [C-]#[N+]CCF | 115.4 ± 0.3 |

CC#CC(C#N)CCC(=O)O

| product | barrier (kcal/mol) |
|---|---|
| CC1=C=C(C#N)CCC1(O)O | 63.1 ± 0.8 |
| C=C=C1C(=N)C1CCC(=O)O | 69.9 ± 0.8 |
| CC#CC(C#N)CC.O=C=O | 77.1 ± 0.8 |
| CC1=CC(C#N)CCC(=O)O1 | 79.7 ± 0.8 |